Easiest reactions found, calculated (electronic energies, gas phase; products apart; closed-shell steps only)

reactant: CO/C=C/[SiH3]
product: C/[O+]=C\C[SiH2-]
reaction energy: 1.49 ± 0.02 eV
barrier: 3.19 ± 0.09 eV

reactant: CO/C=C/[SiH3]
product: CC([SiH3])C=O
reaction energy: -0.66 ± 0.02 eV
barrier: 3.27 ± 0.02 eV

reactant: CO/C=C/[SiH3]
product: C#C[SiH3].CO
reaction energy: 1.26 ± 0.02 eV
barrier: 3.35 ± 0.02 eV

reactant: CO/C=C/[SiH3]
product: COC1=C[SiH2]1.[H][H]
reaction energy: 2.24 ± 0.02 eV
barrier: 4.21 ± 0.02 eV

reactant: CO/C=C/[SiH3]
product: COC=C=[SiH2].[H][H]
reaction energy: 2.91 ± 0.02 eV
barrier: 4.29 ± 0.02 eV